[1,3] hydrogen shift, calculated (gas phase, electronic energies; closed-shell steps only)

barrier, reaction energy in kcal/mol
- COC1(N)N=C(C)CS1 → C=C1CSC(N)(OC)N1: 72.2 ± 0.6, 8.1 ± 0.6
- N[C@]1(O)[C@H](F)[C@]1(Cl)[C@H](S)C=S → N[C@]1(O)[C@H](F)[C@]1(Cl)/C(S)=C\S: 61.5 ± 0.8, -1.3 ± 0.8
- CCO/C(O)=C(\N)OCN → CCO/C(O)=C(\[NH-])[OH+]CN: 65.0 ± 0.7, 62.6 ± 0.7
- C=NCN=O → C=N/C=N/O: 56.7 ± 0.3, -19.4 ± 0.3
- C/N=C(\Br)CN(C)N → CN/C(Br)=C/N(C)N: 68.1 ± 0.6, 11.6 ± 0.6
- C#CC(N=O)C(=C)O → C#C/C(=N\O)C(=C)O: 61.8 ± 0.6, -24.6 ± 0.6
- C=C=CC(C)C(O)=S → C=C=CC(C)C(=O)S: 29.8 ± 0.6, -2.4 ± 0.6
- O=C=C=C(S)C1=CC1 → O=C=CC(=S)C1=CC1: 27.2 ± 0.6, -17.8 ± 0.6
- CC(N=O)B1C[SiH2]CO1 → C/C(=N/O)B1C[SiH2]CO1: 46.6 ± 0.6, -16.2 ± 0.6
- CC1=NN[SiH2]O1 → C=C1NN[SiH2]O1: 76.8 ± 0.4, 21.1 ± 0.4
- CC[C@](S)(C/C=N/C)[C@@H](C)F → CC[C@](S)(/C=C/NC)[C@@H](C)F: 64.7 ± 0.8, 5.3 ± 0.8
- CC1=C(O)SC=CC1 → CC1CC=CSC1=O: 56.0 ± 0.6, -16.4 ± 0.6
- CC1CCCC=C1O → CC1CCCCC1=O: 59.0 ± 0.3, -10.6 ± 0.3
- CC1[SiH2]CCC(=S)N1C → CC1[SiH2]CC=C(S)N1C: 55.2 ± 0.6, 19.1 ± 0.6
- C/C=C(/CN)N=O → C/C=C(/C=[NH2+])N[O-]: 49.9 ± 0.5, 26.4 ± 2.1
- C=C1NC(C)C=C1O → CC1=NC(C)C=C1O: 64.9 ± 0.6, -8.1 ± 0.6
- CC1(N)CC(=O)C(S)=CN1 → CC1(N)CC(=O)C(=S)CN1: 70.2 ± 2.1, 14.8 ± 0.7
- CC(C)N(C)/N=C/S → CC(C)[NH+](C)/N=[C-]/S: 44.6 ± 0.6, 34.1 ± 0.6
- CCC(=O)OC(C#N)CN → C/C=C(\O)OC(C#N)CN: 80.8 ± 0.7, 27.7 ± 0.7
- C=CC(=S)CO[SiH2]CC → C=C=C(S)CO[SiH2]CC: 63.6 ± 0.7, 15.8 ± 0.6
- C=C(S)SCC(C)(C)CS → C=C([S-])[SH+]CC(C)(C)CS: 37.9 ± 0.7, 32.0 ± 0.7
- C=C/N=C(/C)C(C)C → C=CNC(=C)C(C)C: 65.4 ± 0.6, 1.9 ± 0.6
- BrC[C@H]1C[C@H]2COC1=N2 → BrCC1=C2NC(CO2)C1: 49.0 ± 2.1, -0.1 ± 0.6
- CC(C)C(=S)CC(C)(N)O → CC(C)=C(S)CC(C)(N)O: 62.7 ± 0.7, 2.4 ± 0.7
- CBCONC → C/[BH-]=C/O[NH2+]C: 44.2 ± 0.4, 36.6 ± 0.4